Isomers by computed energy, kJ/mol (electronic energies, gas phase; best shapes found; ±3 kJ/mol)

C=CC(C)CNC(=O)ON  0
C[C@@H]1CN(C(=O)ON)[C@@H]1C  20
C=CC(C)C/N=C(/O)ON  101
C[C@@H]1CN([C@]2(O)NO2)[C@@H]1C  140
C[C-]1C[NH+](C(=O)ON)C1C  401

---

CB1ON=CS1  0
CB1ON2SC12  269
CB1SC1N=O  290